Addition: 6 computed examples (gas phase, electronic energies; relative to separate molecules; closed-shell steps only; ±3 kJ/mol)

(barrier; kJ/mol)
- C1=CCC=CC1.CN(C=N)CS → CN(C=N)[C@@H](S)[C@@H]1CC=CCC1: 401
- CBC.CC/C=C\[N+](=O)[O-] → CCC(C[N+](=O)[O-])B(C)C: 41
- CS(=O)/C=C/[N+](=O)[O-].O → C[S+](O)[CH-]C(O)[N+](=O)[O-]: 122
- N=C/C(O)=C\S.O=C(Cl)N1CN1 → N=C[C@@](O)(C=S)[C@](O)(Cl)N1CN1: 127
- CN(C)/C=C/[N+](=O)[O-].[SiH4] → CN(C)C([SiH3])/C=[N+](/[O-])O: 158
- BC.O=[N+]([O-])/C=C/Cl → CBO/[N+]([O-])=C\CCl: 35